Calculated barriers for different R in [R]NC(=O)NF ([1,3] hydrogen shift) (gas phase, electronic energies; closed-shell steps only; lowest routes found; machine-learned potential, ±0.6 kcal/mol)

R = carboxy: O=C(O)NC(=O)NF → O=C(O)N/C(O)=N\F

barrier, kcal/mol
CONC(=O)NF → CON/C(O)=N\F: 41.8
O=C(NF)NC1CCC1 → O/C(=N/F)NC1CCC1: 45.6
COCNC(=O)NF → COCN/C(O)=N\F: 45.7
O=C(O)NC(=O)NF → O=C(O)N/C(O)=N\F: 46.0
O=C(NF)NC(F)(F)F → O/C(=N/F)NC(F)(F)F: 46.9
O=CNC(=O)NF → O=CN/C(O)=N\F: 49.8